Lowest calculated barriers found (electronic energies, gas phase; products apart; closed-shell steps only)

# NC/C=C\P(=O)(O)O
* OP(O)(O)=CC1CN1, ΔE 46 ± 1 kcal/mol, Ea = 48 ± 1 kcal/mol


# CC/C=C/CS(C)(=O)=O
* C=S(=O)(O)C/C=C/CC, ΔE 47 ± 1 kcal/mol, Ea = 64 ± 1 kcal/mol
* CC/C=C/C=S(C)(=O)O, ΔE 44 ± 1 kcal/mol, Ea = 67 ± 1 kcal/mol
* C=S1(=O)CCC(CC)O1, ΔE 36 ± 1 kcal/mol, Ea = 79 ± 1 kcal/mol
* CCC/C=C\S(C)(=O)=O, ΔE 5 ± 1 kcal/mol, Ea = 83 ± 1 kcal/mol
* CS(=O)(=O)CCC1CC1, ΔE 8 ± 1 kcal/mol, Ea = 86 ± 2 kcal/mol
* C=S(C)(=O)O/C=C/CC, ΔE 57 ± 1 kcal/mol, Ea = 93 ± 1 kcal/mol


# O=CC/C=C\c1ccco1
* O=C1CCC=C2OC=CC12, ΔE -5 ± 1 kcal/mol, Ea = 69 ± 1 kcal/mol


# COC(=O)/C=C/CS(C)(=O)=O
* COC(=O)/C=C/C=S(C)(=O)O, ΔE 38 ± 1 kcal/mol, Ea = 61 ± 1 kcal/mol
* COC(O)=C=CCS(C)(=O)=O, ΔE 43 ± 1 kcal/mol, Ea = 80 ± 1 kcal/mol
* COC(=O)C/C=C/S(C)(=O)=O, ΔE 3 ± 1 kcal/mol, Ea = 83 ± 1 kcal/mol
* CO.CS(=O)(=O)CC=C=C=O, ΔE 58 ± 1 kcal/mol, Ea = 84 ± 1 kcal/mol
* COC(=O)C1CCS(=O)(=O)C1, ΔE -15 ± 1 kcal/mol, Ea = 106 ± 1 kcal/mol


# C=CCC(=O)O
* C=CC.O=C=O, ΔE -6 ± 1 kcal/mol, Ea = 44 ± 1 kcal/mol
* C=CC=C(O)O, ΔE 20 ± 1 kcal/mol, Ea = 70 ± 1 kcal/mol
* C=CC=C=O.O, ΔE 34 ± 1 kcal/mol, Ea = 75 ± 1 kcal/mol
* O[C@]12C[C@H]1CO2, ΔE 51 ± 1 kcal/mol, Ea = 77 ± 1 kcal/mol
* O=C1CCCO1, ΔE -8 ± 1 kcal/mol, Ea = 78 ± 1 kcal/mol
* OC1C=CCO1, ΔE 19 ± 1 kcal/mol, Ea = 84 ± 1 kcal/mol
* OC1(O)C=CC1, ΔE 34 ± 1 kcal/mol, Ea = 91 ± 1 kcal/mol


# C/C=C\c1ccccc1
* C=C/C=C1/C=CC=CC1, ΔE 28 ± 1 kcal/mol, Ea = 52 ± 1 kcal/mol
* C[C@H]1C=C2C=CC=C[C@H]21, ΔE 43 ± 1 kcal/mol, Ea = 62 ± 1 kcal/mol
* c1ccc(C2CC2)cc1, ΔE 8 ± 1 kcal/mol, Ea = 71 ± 1 kcal/mol
* C/C=C\[C@]12C=C[C@@H]3[C@H]1[C@@H]32, ΔE 76 ± 1 kcal/mol, Ea = 103 ± 1 kcal/mol


# C#C/C=C/Cc1ccc(Cl)cc1
* ClC1=C[C@H]2C=C=C[C@@H]3C[C@]23C=C1, ΔE 45 ± 1 kcal/mol, Ea = 68 ± 1 kcal/mol


# C=CC[N+](=O)[O-]
* C=CCON=O, ΔE 2 ± 1 kcal/mol, Ea = 43 ± 1 kcal/mol
* C=C=C.O=NO, ΔE 28 ± 1 kcal/mol, Ea = 63 ± 1 kcal/mol
* C=C/C=[N+](/[O-])O, ΔE 8 ± 1 kcal/mol, Ea = 66 ± 1 kcal/mol


# FCC/C=C/OC(F)(F)F
* C=C/C=C/OC(F)(F)F.F, ΔE 9 ± 1 kcal/mol, Ea = 63 ± 1 kcal/mol
* C#CCCF.OC(F)(F)F, ΔE 26 ± 1 kcal/mol, Ea = 78 ± 1 kcal/mol


# O=C(/C=C\CCc1ccccc1)OO
* O=C(OO)[C@H]1[C@H]2CCC3=C[C@H]2C=C[C@@H]31, ΔE 62 ± 1 kcal/mol, Ea = 77 ± 1 kcal/mol


# CC(C)(C)/C=C/CC1CC1
* C=C(C)C/C=C/C(C)(C)C, ΔE -9 ± 1 kcal/mol, Ea = 70 ± 2 kcal/mol


# COC(=O)C/C=C/OP(=O)(OC)OC
* COC(=O)/C=C\C1OP1(O)(OC)OC, ΔE 43 ± 1 kcal/mol, Ea = 61 ± 1 kcal/mol
* CO[C@H]1C=C[C@H](OP(=O)(OC)OC)O1, ΔE 14 ± 1 kcal/mol, Ea = 88 ± 2 kcal/mol
* C=O.COP(=O)(OC)O/C=C/C[C]O, ΔE 86 ± 1 kcal/mol, Ea = 108 ± 1 kcal/mol